Loss of methanethiol: 6 computed examples (gas phase, electronic energies; products apart; closed-shell steps only; machine-learned potential)

(barrier, reaction energy; kJ/mol)
CC[C@H](CS)[C@@](N)(O)COC | C/C=C/C(N)(O)COC.CS | 387 ± 9 | +96 ± 3
CN[SiH](O)CCC(=N)CS | CN[SiH](O)CCC#N.CS | 406 ± 3 | +30 ± 3
CO[C@H](ON)[C@H](N)SC | COC(C=N)ON.CS | 209 ± 3 | +88 ± 3
CS[C@](C)(O)[C@](C)(N)Br | CC(=O)C(C)(N)Br.CS | 206 ± 3 | +47 ± 3
CC[C@H](C)C#C[C@@H](O)CS | CCC(C)C#CC=O.CS | 392 ± 3 | +67 ± 3
C=CCC(OC)C(=N)CS | C=CCC(C#N)OC.CS | 418 ± 3 | +39 ± 3